Loss of methane, calculated reaction energy and barrier (electronic energies, gas phase; products apart; closed-shell steps only)

reaction energy, barrier in kcal/mol
CC1=CN[SiH2]C1(C)C | C.CC1=C(C)[SiH2]N=C1 | +17.4 ± 0.6 | 79.3 ± 0.6
C=C(C)C(C)(C)C(C)CC | C.C#CC(C)(C)C(C)CC | +31.6 ± 0.4 | 108.8 ± 2.0
CCC(OC)C(=O)SC | C.CCC(=O)C(=O)SC | -1.7 ± 0.6 | 91.7 ± 2.1
CC(C)(O)C(C)(C)NC=O | C.CC(=O)C(C)(C)NC=O | +10.1 ± 0.7 | 88.4 ± 0.7
CCCC(=C=N)CC | C.C=C(C#N)CCC | -7.0 ± 0.6 | 81.6 ± 0.6
C=C(O)P(C)Cl | C.O=C1CP1Cl | +30.2 ± 0.4 | 72.6 ± 0.4
CNC(C)B(C)/C=C(/C)O | C.CNC(C)B(C)C=C=O | +6.6 ± 0.7 | 87.2 ± 0.7
C=C(C)SCC(C)(C)O | C.C=C(C)SCC(C)=O | +7.3 ± 0.6 | 89.2 ± 0.6
C=C(C)C(C)(C)C(C)CC | C.C=C(C)C(=C)C(C)CC | +15.9 ± 0.4 | 92.3 ± 2.1
CC(S)N(C)C(=N)F | C.CN(C=S)C(=N)F | +8.5 ± 0.6 | 87.8 ± 2.1
CC#CC(C)(O)C=S | C.CC#CC(=O)C=S | +12.3 ± 0.6 | 95.8 ± 0.6
CC1(O)CNC=N1 | C.OC1=NC=NC1 | +9.7 ± 0.5 | 76.4 ± 0.5
CC=C1CC(C)(C)C1 | C.C=C(C)C=C=CC | +24.6 ± 0.3 | 109.0 ± 2.0
CC(C)N(NS)C(C)OC=O | C.C=CN(NS)C(C)OC=O | +18.9 ± 0.8 | 90.7 ± 2.1
CC(C)=CC(C)(C)O | C.CC(=O)C=C(C)C | +4.2 ± 0.3 | 85.5 ± 0.3
C=C1SB1CC(C)(C)S | C.C=C1SB1CC(C)=S | +16.4 ± 0.6 | 88.8 ± 2.1